Isomers, calculated energies in kcal/mol (electronic energies, gas phase; best shapes found; machine-learned potential)

| isomer | energy |
|---|---|
| BrC1=CC=C2SCC=CC12 | 0.0 |
| BrC#C/C=C1\C=CCCS1 | 30.3 ± 0.7 |
| BrC#CCC1=CC=CCS1 | 35.2 ± 0.7 |
| BrC#CCC1C=CC=CS1 | 35.6 ± 0.7 |
| BrC1=C2C[C@]23C=C[C@H]1CS3 | 38.5 ± 0.7 |
| C=C/C=C\C(=S)CC#CBr | 53.5 ± 0.7 |
| BrC#CCC1=[S+][CH-]C=CC1 | 63.0 ± 0.7 |

| isomer | energy |
|---|---|
| C=N/C(CC(=C)C)=N/N | 0.0 |
| CC1(C)CC2=NCN2N1 | 8.3 ± 0.6 |
| C=C(C)CC1=NCN1N | 12.5 ± 0.6 |

| isomer | energy |
|---|---|
| CC=[N+](C)C | 0.0 |
| C=[N+](C)CC | 6.4 ± 0.3 |
| C=C[NH+](C)C | 13.7 ± 0.3 |

| isomer | energy |
|---|---|
| C[C@H]1SN(C)N[C@H]1C(=O)F | 0.0 |
| C=CC(NN(C)S)C(=O)F | 22.4 ± 0.7 |
| C[C@H]1[C@H](C(=O)F)N1N(C)S | 26.6 ± 0.7 |
| C=CC(N[NH+](C)[S-])C(=O)F | 34.6 ± 0.7 |
| C=CC([NH2+]N(C)[S-])C(=O)F | 45.7 ± 0.7 |

| isomer | energy |
|---|---|
| N=C1OC(F)P(O)O1 | 0.0 |
| OP(F)C1OC=NO1 | 32.2 ± 0.6 |
| OP1ON=COC1F | 45.2 ± 0.6 |
| [O-]P1[OH+]N=COC1F | 71.7 ± 0.6 |

| isomer | energy |
|---|---|
| C=C1COC(CCCl)N1 | 0.0 |
| C=C(CO)/N=C/CCCl | 8.6 ± 0.6 |
| C/C(CO)=N\[C@H]1C[C@@H]1Cl | 13.1 ± 0.6 |